Loss of hydrogen sulfide: 6 computed examples (gas phase, electronic energies; products apart; closed-shell steps only; machine-learned potential, ±0.03 eV)

reaction energy, barrier in eV
CN(C)/C(O)=C(\O)N(C)S | C/N=C(/O)C(=O)N(C)C.S | -1.07 | 0.97
C=C(Cl)C(N)(S)ON | C=C(Cl)C(=N)ON.S | 0.27 | 1.48
CNC(C)(S)CCl | CN/C(C)=C/Cl.S | 0.74 | 1.76
CC[C@@H]([C@H](N)S)[C@@H](O)S | CC[C@@H](C=N)[C@@H](O)S.S | 0.58 | 1.80
CC[C@@H]([C@H](N)S)[C@@H](O)S | CC/C(=C\N)C(O)S.S | 0.64 | 2.06
CC(C)(S)CC(C)(C)CN | CC(C)=CC(C)(C)CN.S | 0.76 | 2.65